Calculated barriers (gas phase, no zero-point energy; closed-shell steps only)

Reactions of COCC=C=CC(F)(F)F
* C=C/C=C/C(F)(F)F.C=O, activation energy 44 ± 1 kcal/mol
* COCC#CC=C(F)F.F, activation energy 78 ± 1 kcal/mol
* C.O=CC=C=CC(F)(F)F, activation energy 90 ± 2 kcal/mol

Reactions of N#CCC=C=CCCl
* C#CC(CCl)N=C=C, activation energy 53 ± 1 kcal/mol
* C#N.C=CC#CCCl, activation energy 75 ± 1 kcal/mol
* ClCC=C=CC1C=N1, activation energy 78 ± 2 kcal/mol

Reactions of NC=C=Cc1cccs1
* N=C/C=C\c1cccs1, activation energy 52 ± 1 kcal/mol
* NC#C/C=C1\CC=CS1, activation energy 54 ± 1 kcal/mol
* N[C]/C=C\c1cccs1, activation energy 54 ± 1 kcal/mol
* [NH-]C=C=CC1=[S+]C=CC1, activation energy 66 ± 1 kcal/mol
* N[C@H]1C2=C[C@]23C=C[C@H]1S3, activation energy 73 ± 1 kcal/mol

Reactions of C=CCC=C=CCC(=O)O
* C#CC(CC=C)CC(=O)O, activation energy 34 ± 1 kcal/mol
* O=C(O)C/C=C1/C=CCC1, activation energy 65 ± 1 kcal/mol
* C=C/C=C/C=C/CC(=O)O, activation energy 65 ± 1 kcal/mol
* C=CCC=C=CC.O=C=O, activation energy 75 ± 1 kcal/mol

Reactions of CC(=O)OC=C=CC(C)C
* C#CC(OC(C)=O)C(C)C, activation energy 43 ± 1 kcal/mol
* C=C=O.CC(C)/C=C\C=O, activation energy 55 ± 1 kcal/mol
* C#CCOC(C)=O.C=CC, activation energy 61 ± 1 kcal/mol
* C=C(O)OC=C=CC(C)C, activation energy 75 ± 1 kcal/mol
* CC(C)C#CC=O.CC=O, activation energy 75 ± 1 kcal/mol
* C=C=O.CC(C)C=C=CO, activation energy 76 ± 1 kcal/mol

Reactions of C=C=CSC
* C=C[CH-][S+]=C, activation energy 43 ± 1 kcal/mol
* C#CC.C=S, activation energy 46 ± 1 kcal/mol
* C=C[C]SC, activation energy 56 ± 1 kcal/mol
* C#CCSC, activation energy 62 ± 1 kcal/mol
* C=C(C)C=S, activation energy 74 ± 1 kcal/mol

Reactions of COC=C=Cc1ccccc1
* CO[C]/C=C\c1ccccc1, activation energy 61 ± 1 kcal/mol

Reactions of C(=CC1CC1)=CC1CC1
* C=C/C=C\C=C\C1CC1, activation energy 54 ± 2 kcal/mol
* C=C/C=C\C=C/C1CC1, activation energy 55 ± 2 kcal/mol
* C=CCC=C=CC1CC1, activation energy 62 ± 2 kcal/mol
* CC/C=C/C#CC1CC1, activation energy 73 ± 1 kcal/mol
* C#CCC1CC1.C1=CC1, activation energy 76 ± 1 kcal/mol
* C#CC=C1CC1.C1CC1, activation energy 103 ± 1 kcal/mol

Reactions of O=C(O)C=C=CCl
* C#CCCl.O=C=O, activation energy 47 ± 1 kcal/mol
* OC(O)=CC#CCl, activation energy 53 ± 1 kcal/mol
* OC(O)=C=C=CCl, activation energy 69 ± 1 kcal/mol
* C=C=CCl.O=C=O, activation energy 69 ± 1 kcal/mol
* O.O=C=CC#CCl, activation energy 71 ± 1 kcal/mol

Reactions of [SiH3]C=C=Cc1ccc(Cl)cc1
* ClC1=CC/C(=C\C2=C[SiH2]2)C=C1, activation energy 57 ± 1 kcal/mol
* [SiH2]=CC1=CC12C=CC(Cl)=CC2, activation energy 87 ± 1 kcal/mol

Reactions of C=C=CC1CO1
* C=C=CCC=O, activation energy 50 ± 2 kcal/mol
* C=C/C=C\C=O, activation energy 51 ± 1 kcal/mol
* C=C1C=CCO1, activation energy 51 ± 2 kcal/mol
* C=C1C=COC1, activation energy 56 ± 1 kcal/mol
* C#CCCC=O, activation energy 59 ± 1 kcal/mol
* C=C=CC(C)=O, activation energy 64 ± 2 kcal/mol
* C=C=C=CCO, activation energy 67 ± 1 kcal/mol
* C#C/C=C/CO, activation energy 68 ± 1 kcal/mol
* C#C/C=C/OC, activation energy 80 ± 1 kcal/mol

Reactions of C=C=CC(F)F
* C=C(F)/C=C/F, activation energy 63 ± 1 kcal/mol
* C#C/C=C/F.F, activation energy 70 ± 1 kcal/mol
* C#C/C=C\F.F, activation energy 73 ± 1 kcal/mol
* C=CC=C(F)F, activation energy 75 ± 1 kcal/mol
* C=C=C=CF.F, activation energy 77 ± 1 kcal/mol
* C=C1[C@H](F)[C@H]1F, activation energy 80 ± 1 kcal/mol
* C#CC=C(F)F.[H][H], activation energy 85 ± 1 kcal/mol
* C#CCC(F)F, activation energy 85 ± 1 kcal/mol